Substituent effects on [R]C(CN(C)C)N=O ([1,3] hydrogen shift), computed (gas phase, no zero-point energy; closed-shell steps only; lowest routes found; ±0.7 kcal/mol)

R = dimethylphosphino: CN(C)CC(N=O)P(C)C → CN(C)C/C(=N\O)P(C)C

barrier, kcal/mol
CN(C)CC(N=O)P(C)C → CN(C)C/C(=N\O)P(C)C: 41.9
CN(C)CCN=O → CN(C)C/C=N\O: 42.4
C=C(C)C(CN(C)C)N=O → C=C(C)/C(CN(C)C)=N/O: 42.9
CN(C)CC(C#N)N=O → CN(C)C/C(C#N)=N\O: 58.4
CN(C)C[C@@H](N=O)[C@@H]1CO1 → CN(C)C/C(=N\O)C1CO1: 61.2
CC(=O)NC(CN(C)C)N=O → CC(=O)N/C(CN(C)C)=N/O: 62.8
CN(C)CC(CC(=O)O)N=O → CN(C)C/C(CC(=O)O)=N\O: 64.2